Easiest reactions found, calculated (gas phase, no zero-point energy; products apart; closed-shell steps only)

C=CC(CF)C(C)=N
1. C=C/C(CF)=C(\C)N; barrier 58.9 ± 0.6 kcal/mol, reaction energy -1.7 ± 0.6 kcal/mol
2. C=CC(=C)C(C)=N.F; barrier 61.0 ± 0.6 kcal/mol, reaction energy 8.6 ± 0.6 kcal/mol
3. C[C@]12NC[C@H]1[C@H]2CF; barrier 66.2 ± 2.1 kcal/mol, reaction energy 24.7 ± 0.6 kcal/mol
4. CC1=NCCC1CF; barrier 89.2 ± 0.6 kcal/mol, reaction energy -16.3 ± 0.6 kcal/mol
5. C=CCCF.CC#N; barrier 96.0 ± 0.6 kcal/mol, reaction energy 5.5 ± 0.6 kcal/mol
6. C.C=CC(C#N)CF; barrier 102.0 ± 0.6 kcal/mol, reaction energy 6.8 ± 0.6 kcal/mol